Computed reactant, transition state and product (electronic energies, gas phase; ±0.5 kcal/mol)

CS(=O)(=O)[C@@H]1O[C@H]1O → CS(=O)(=O)C(O)C=O

Start (Å)
C -0.40 0.07 0.61
O -0.36 -1.37 0.65
C -1.62 -0.74 0.47
S 0.33 0.80 -0.83
C 1.99 0.22 -0.75
O -0.29 0.20 -1.98
O 0.30 2.21 -0.63
O -2.54 -0.88 1.46
H -0.17 0.59 1.54
H -2.06 -0.86 -0.51
H 2.49 0.59 -1.64
H 1.98 -0.87 -0.74
H 2.46 0.63 0.15
H -2.10 -0.81 2.32

Saddle point (Å), 35.2 kcal/mol above the start
C 0.50 0.03 -0.64
O 1.58 0.03 0.17
C 0.59 1.45 -1.06
S -1.11 -0.15 0.23
C -0.71 -1.35 1.46
O -2.06 -0.70 -0.70
O -1.39 1.10 0.87
O 1.72 1.88 -1.47
H 0.47 -0.70 -1.47
H -0.18 2.20 -0.94
H 0.12 -0.97 2.04
H -1.61 -1.46 2.06
H -0.46 -2.28 0.97
H 2.34 1.14 -1.24

Product (Å), -18.8 kcal/mol from the start
C 0.53 0.17 -0.68
O 1.71 0.09 0.03
C 0.39 1.52 -1.37
S -0.91 0.01 0.41
C -0.60 -1.50 1.25
O -2.05 -0.15 -0.46
O -0.87 1.08 1.36
O 1.25 2.35 -1.22
H 0.44 -0.64 -1.41
H -0.50 1.68 -1.99
H 0.35 -1.41 1.78
H -1.42 -1.63 1.95
H -0.58 -2.32 0.53
H 2.06 0.99 0.07

Bond lengths, start to saddle to product (Å; atoms in order): O2–C3 1.42, 2.12, 2.40; O8–H14 0.96, 1.00, 2.05; O2–H14 2.48, 1.94, 0.97


NOCC(=O)CCl → NO/C=C(\O)CCl

Start (Å)
N 1.93 1.23 0.03
O 1.42 0.40 1.10
C 0.05 0.24 0.88
C -0.23 -0.63 -0.33
O 0.64 -1.12 -0.99
C -1.67 -0.89 -0.75
Cl -2.90 -0.22 0.35
H 2.65 1.77 0.50
H 2.41 0.57 -0.57
H -0.36 -0.25 1.77
H -0.46 1.20 0.76
H -1.82 -1.96 -0.81
H -1.83 -0.45 -1.73

Saddle point (Å), 50.9 kcal/mol above the start
N 1.76 1.17 0.19
O 1.43 0.22 1.18
C 0.02 0.14 0.90
C -0.25 -0.60 -0.29
O 0.62 -0.87 -1.13
C -1.67 -0.99 -0.65
Cl -2.94 -0.35 0.43
H 2.49 1.79 0.54
H 2.03 0.65 -0.65
H -0.59 0.07 1.79
H 0.54 1.39 0.17
H -1.74 -2.08 -0.62
H -1.89 -0.65 -1.66

Product (Å), 7.2 kcal/mol from the start
N 1.86 1.23 0.20
O 0.99 0.93 1.30
C -0.15 0.26 0.90
C -0.35 -0.44 -0.21
O 0.54 -0.62 -1.23
C -1.63 -1.14 -0.55
Cl -2.87 -1.08 0.72
H 2.79 1.14 0.62
H 1.29 -0.03 -1.03
H -0.91 0.34 1.66
H 1.73 2.22 0.03
H -1.42 -2.19 -0.75
H -2.06 -0.71 -1.45

Changing bonds at start, saddle and product (Å; atoms numbered as listed): N1–H9 1.02, 1.02, 1.85; C3–H11 1.09, 1.54, 2.85; N1–H11 2.50, 1.24, 1.02; O5–H9 2.48, 2.12, 0.97